Calculated reactions, lowest barriers found (gas phase, electronic energies; reactants and products apart; closed-shell steps only; from a machine-learned potential)

Reactions of C=C(C)SN/C(CN)=N\C
- CC(=S)CN(C)C(=N)CN: barrier 33.4 ± 0.7 kcal/mol, energy change -8.0 ± 0.7 kcal/mol
- C=C1CC(CN)(NC)NS1: barrier 54.7 ± 0.7 kcal/mol, energy change -7.7 ± 0.7 kcal/mol

Reactions of O=CC(C=O)=C1CC1
- C=C1COC=C1C=O: barrier 29.7 ± 0.3 kcal/mol, energy change -22.6 ± 0.4 kcal/mol
- O=C/C(=C/O)C1=CC1: barrier 41.4 ± 0.3 kcal/mol, energy change 16.0 ± 0.3 kcal/mol
- C=C(C)C(=C=O)C=O: barrier 43.1 ± 2.0 kcal/mol, energy change -22.4 ± 0.3 kcal/mol
- O=CC1=COC12CC2: barrier 43.7 ± 0.3 kcal/mol, energy change 14.8 ± 0.3 kcal/mol
- O=CC=C1CC1.[C-]#[O+]: barrier 83.8 ± 0.4 kcal/mol, energy change 1.3 ± 0.3 kcal/mol

Reactions of NCC(=O)CF.OC/C=C/CF
- O=C(CF)CNC(CF)CCO: barrier 51.0 ± 0.9 kcal/mol, energy change -18.3 ± 0.8 kcal/mol
- C=N.O=CCF.OC/C=C/CF: barrier 69.2 ± 0.8 kcal/mol, energy change 29.2 ± 0.8 kcal/mol

Reactions of CC(C)(C)[S+]1CC1c1cccs1
- C=[S+]C(c1cccs1)C(C)(C)C: barrier 64.7 ± 2.2 kcal/mol, energy change 13.5 ± 0.8 kcal/mol
- C[S+]1CC(c2cccs2)C1(C)C: barrier 90.5 ± 1.0 kcal/mol, energy change -2.1 ± 0.8 kcal/mol

Reactions of C[C@@H]1C=C(Cl)[C@@]2(CC2=N)C1
- CC(=N)C1=C(Cl)C=C(C)C1: barrier 51.4 ± 0.7 kcal/mol, energy change -31.8 ± 0.7 kcal/mol
- C[C@@H]1C=C(Cl)[C@](C)(C#N)C1: barrier 75.8 ± 0.7 kcal/mol, energy change -37.9 ± 0.7 kcal/mol

Reactions of CC1NC2=C1C(=C=N)OCC2
- C/C=C1/C(=N)CCOC1=C=N: barrier 26.7 ± 0.8 kcal/mol, energy change -20.5 ± 0.8 kcal/mol
- CC1NC2=CCOC(C=N)=C21: barrier 58.3 ± 0.8 kcal/mol, energy change -15.8 ± 0.8 kcal/mol
- CC1[NH+]=C(CC[O-])C1=C=C=N: barrier 62.8 ± 2.1 kcal/mol, energy change 61.5 ± 2.1 kcal/mol
- C=CC1C(=N)CCOC1=C=N: barrier 79.3 ± 0.8 kcal/mol, energy change -14.8 ± 0.8 kcal/mol